Isomers, calculated energies in kJ/mol (gas phase, electronic energies; best shapes found; ±3 kJ/mol)

| isomer | energy |
|---|---|
| N#CCCN/C=N\C=O | 0 |
| O=NC1=CN=CNCC1 | 202 |
| C1=NC2ON=C2CCN1 | 230 |
| C=CC1=NOC1NC=N | 251 |
| C1=[NH+]CCC2[N-]OC2=N1 | 368 |

| isomer | energy |
|---|---|
| OCC1=C(Cl)CCO1 | 0 |
| O=CC/C=C(/Cl)CO | 4 |
| OC/C=C/C1(Cl)CO1 | 94 |
| OCC=C=C(Cl)CO | 105 |
| OCC1=C(Cl)C1CO | 178 |

| isomer | energy |
|---|---|
| C#C/C(=C/C=O)C(=O)Cl | 0 |
| C#CC1(Cl)OC=CC1=O | 16 |
| C#C[C@]12C=CO[C@@]1(Cl)O2 | 112 |

| isomer | energy |
|---|---|
| CC(CN)C(=O)OCF | 0 |
| C/C(CN)=C(\O)OCF | 107 |
| C[C@]1([C@H](O)OCF)CN1 | 133 |

| isomer | energy |
|---|---|
| CB[C@H]1[C@H](O)C=C[C@]1(C)N | 0 |
| C=C[C@](C)(N)[C@@H](BC)C=O | 36 |
| CB[C@H]1[C@@H]2O[C@@H]2C[C@]1(C)N | 54 |
| C[BH2-][C@H]1C(=[OH+])C=C[C@]1(C)N | 75 |

| isomer | energy |
|---|---|
| C=NC1(C#N)[NH2+][BH2-]C1=S | 0 |
| N#C[C@]12N=C[C@@]1(S)[BH2-][NH2+]2 | 12 |
| N#C[C@@]12N[BH2-][C@]1(S)C=[NH+]2 | 78 |

| isomer | energy |
|---|---|
| Cc1occ(N)c1CN | 0 |
| CC1=C(CN)C(=N)CO1 | 24 |
| CC1=NCC=C(N)CO1 | 52 |
| CC12NCC1=C(N)CO2 | 159 |
| C[C@]12OC[C@H](N)[C@]13CN23 | 198 |

| isomer | energy |
|---|---|
| C=C(Cl)CC(F)=C=C=S | 0 |
| C=C(CCl)C(=S)C#CF | 79 |
| C=C/C(Cl)=C(\S)C#CF | 87 |
| FC#CC(=S)C1(Cl)CC1 | 120 |

| isomer | energy |
|---|---|
| CC(=O)/C=C(/C)PN=C=O | 0 |
| C/C(O)=C/C(C)=P\N=C=O | 20 |
| CC(=O)C1OC(=N)P=C1C | 77 |
| CC(=O)/C=C(/C)P1NC1=O | 120 |
| CC(=O)/C=C(/C)P1N=C1O | 158 |